Isomers, calculated energies in kcal/mol (gas phase, no zero-point energy; best shapes found)

| isomer | energy |
|---|---|
| CP(C)C1=CC(S(C)(=O)=O)OC1 | 0.0 |
| CP(C)C(C=O)/C=C\S(C)(=O)=O | 1.2 ± 0.8 |
| CP(C)OS(C)(=O)=C/C=C/C=O | 26.1 ± 0.9 |
| CP(C)C1OS(C)(=O)=CC1C=O | 41.3 ± 0.8 |

---

| isomer | energy |
|---|---|
| COc1ccc(C(C=O)/C=C\S(C)(=O)=O)cc1 | 0.0 |
| COc1ccc(C(/C=C\S(C)(=O)=O)=C/O)cc1 | 4.9 ± 1.2 |
| COc1ccc(OS(C)(=O)=C/C=C/C=O)cc1 | 40.9 ± 1.2 |

---

| isomer | energy |
|---|---|
| CC/C=C/OCOCC(C)C | 0.0 |
| C=CCCOCOCC(C)C | 4.5 ± 0.4 |
| CC(C)COCOCC1CC1 | 7.8 ± 0.4 |

---

| isomer | energy |
|---|---|
| FCN1C[C@H]2CC[C@@H]1S2 | 0.0 |
| FCN1CC=CCC1S | 10.4 ± 0.6 |
| C/C=C\CN(C=S)CF | 15.0 ± 0.6 |
| C=CCCC(S)/N=C\F | 20.4 ± 0.6 |
| FC[NH+]1CC=CCC1[S-] | 32.5 ± 0.7 |
| FC[NH+]1CC=C[CH-]C1S | 64.5 ± 0.6 |

---

| isomer | energy |
|---|---|
| CS(=O)(=O)COCOCN | 0.0 |
| C=S(=O)(O)COCOCN | 45.8 ± 0.7 |
| CS(=O)(O)=COCOCN | 53.7 ± 0.7 |
| CS1(=O)(O)COC1OCN | 56.2 ± 0.7 |
| CS1(=O)(OCOCN)CO1 | 57.6 ± 0.7 |

---

| isomer | energy |
|---|---|
| O=CC/C=C\ON=O | 0.0 |
| O=CC/C=C\[N+](=O)[O-] | 0.6 ± 0.6 |
| O=C/C=C/C=[N+](/[O-])O | 3.9 ± 0.6 |